Isomers, calculated energies in kJ/mol (gas phase, no zero-point energy; best shapes found)

COC(=O)/C(Cl)=C/CS  0
COC(O)(Cl)/C=C1\CS1  120 ± 3
COC(O)(Cl)C#CCS  174 ± 3

CC(=O)C(S)CC1CCC1  0
C/C(O)=C(/S)CC1CCC1  31 ± 3
C[C@]1(O)S[C@H]1CC1CCC1  36 ± 3
C[C@]1(O)S[C@@H]1CC1CCC1  37 ± 3

C=C[C@H]1CCC[C@@H]1O  0
C/C=C/CCCC=O  21 ± 1
C/C=C\CCCC=O  22 ± 1
C=CCCCCC=O  30 ± 1
C=CC(C=O)CCC  31 ± 1

C=C(C)C(=P)NC(=S)C=C=O  0
C=C(C)C1(P)N=C(C=C=O)S1  40 ± 3
C=C(C)C(=P)SC(N)=C=C=O  61 ± 3
C=C(C)C1(P)NC(=C=C=O)S1  87 ± 3
C=C(C)/C(P)=[NH+]/C([S-])=C=C=O  122 ± 3

NN1CCNC1F  0
NN1CNC(F)C1  21 ± 2
NN1CCN(F)C1  214 ± 2

C=C(C)/C=C/N(C)CC  0
C=NC(C)/C=C\C(C)C  4 ± 3
C=CC(C=C(C)C)NC  25 ± 3
CC(C)=C[C@H]1[C@H](C)N1C  50 ± 3
CC(C)=[C-]C1C(C)[NH+]1C  318 ± 3

CN(C)CC1NO1  0
CN(C)C1CNO1  0
C[N+](C)=CCN[O-]  76 ± 9

COC(=O)CO[SiH2]C  0
COC1COC[SiH2]O1  108 ± 2
CO[SiH2]COCC=O  149 ± 2
COC(=O)COC[SiH3]  198 ± 2
COC1(O)COC[SiH2]1  239 ± 2

CCC(C)O/C=P\CO  0
CCC(C)O/C=P/CO  4 ± 3
CC[C@H](C)O[C@@H]1OCP1  20 ± 3

C=NCOC(=C)C(=C)CC  0
C=NCOC1=C(CC)CC1  31 ± 3
CCC1=C2CN(CC1)CO2  70 ± 3
C=NCO[C@@]12C[C@]1(CC)C2  148 ± 3